Calculated start, saddle point and product (gas phase, electronic energies; machine-learned potential, ±0.6 kcal/mol)

CO[C@@H](CCl)[C@H](C)O → COC[C@@H](Cl)[C@H](C)O

Reactant (Å):
C -1.213 -0.510 2.240
O -0.370 -0.964 1.204
C -0.069 0.041 0.257
C 1.181 0.775 0.739
Cl 1.277 2.452 0.135
C 0.098 -0.671 -1.081
C 0.667 0.195 -2.189
O -1.140 -1.242 -1.475
H -0.780 0.337 2.780
H -2.186 -0.211 1.843
H -1.345 -1.337 2.931
H -0.899 0.753 0.181
H 1.166 0.839 1.823
H 2.087 0.261 0.429
H 0.756 -1.524 -0.900
H 0.694 -0.387 -3.107
H 0.047 1.078 -2.351
H 1.675 0.539 -1.966
H -1.674 -0.546 -1.867

Transition state (Å), 57.4 kcal/mol above it:
C -1.133 -0.741 2.256
O -0.159 -0.994 1.228
C 0.039 0.251 0.142
C 1.019 0.051 1.156
Cl 1.740 2.357 0.079
C 0.068 -0.402 -1.211
C 0.531 0.520 -2.317
O -1.245 -0.897 -1.448
H -1.195 0.325 2.471
H -2.084 -1.109 1.887
H -0.823 -1.285 3.143
H -0.738 0.976 0.331
H 1.013 0.689 2.024
H 1.931 -0.476 0.927
H 0.727 -1.270 -1.144
H 0.486 -0.026 -3.259
H -0.108 1.402 -2.370
H 1.540 0.875 -2.131
H -1.640 -0.364 -2.141

Product (Å), at 1.1 kcal/mol:
C -1.307 -1.134 1.929
O -0.063 -1.479 1.362
C 0.515 0.627 0.217
C 0.839 -0.409 1.297
Cl 1.908 1.759 0.224
C 0.278 0.000 -1.163
C 0.480 0.944 -2.329
O -1.054 -0.512 -1.168
H -1.882 -0.481 1.271
H -1.856 -2.060 2.070
H -1.167 -0.646 2.899
H -0.353 1.229 0.476
H 0.913 0.101 2.264
H 1.812 -0.841 1.064
H 0.937 -0.865 -1.264
H 0.171 0.443 -3.245
H -0.119 1.847 -2.199
H 1.519 1.245 -2.430
H -1.601 0.113 -1.649

Changing bonds at start, saddle and product (Å; atoms numbered as listed): O2–C3 1.41, 1.66, 2.47; C4–Cl5 1.79, 2.64, 2.64; O2–C4 2.38, 1.58, 1.40; C3–Cl5 2.77, 2.71, 1.80


CC/C(=C/O)N1N=CN1Cl → CCC(=C/O)/N=N/C=N/Cl (ring opening)

Reactant (Å):
C -0.390 -0.723 1.938
C 0.018 -1.394 0.627
C -0.231 -0.571 -0.598
C -1.118 -0.895 -1.552
O -1.341 -0.192 -2.677
N 0.503 0.622 -0.875
N 1.873 0.654 -0.423
C 1.654 1.787 0.159
N 0.250 1.783 0.060
Cl -0.482 3.156 -0.709
H 0.176 0.189 2.109
H -1.447 -0.461 1.925
H -0.211 -1.395 2.776
H 1.078 -1.654 0.665
H -0.529 -2.331 0.511
H -1.735 -1.779 -1.478
H -0.723 0.552 -2.667
H 2.306 2.505 0.626

Transition state (Å), 4.3 kcal/mol above it:
C -0.291 -0.837 1.887
C 0.121 -1.498 0.573
C -0.179 -0.648 -0.623
C -1.185 -0.907 -1.494
O -1.497 -0.131 -2.535
N 0.511 0.519 -0.924
N 1.744 0.681 -0.289
C 1.522 1.882 0.136
N 0.143 2.020 0.059
Cl -0.375 3.511 -0.653
H 0.223 0.111 2.026
H -1.363 -0.639 1.900
H -0.050 -1.483 2.730
H 1.188 -1.719 0.591
H -0.402 -2.448 0.453
H -1.823 -1.772 -1.399
H -0.862 0.603 -2.538
H 2.223 2.609 0.517

Product (Å), at -31.1 kcal/mol:
C -0.302 -1.183 1.992
C 0.283 -1.589 0.640
C -0.266 -0.792 -0.499
C -1.180 -1.267 -1.385
O -1.704 -0.557 -2.383
N 0.086 0.521 -0.754
N 0.954 1.017 0.018
C 1.222 2.375 -0.252
N 0.265 3.168 -0.545
Cl 0.807 4.793 -0.757
H -0.093 -0.137 2.204
H -1.383 -1.325 2.000
H 0.127 -1.784 2.791
H 1.367 -1.469 0.661
H 0.077 -2.644 0.448
H -1.555 -2.279 -1.336
H -1.311 0.329 -2.324
H 2.253 2.677 -0.103

Bond lengths, start to saddle to product (Å; atoms in order): N6–N9 1.51, 1.83, 2.66


C[C@]1(CC=N)C[C@@H]1N=N → C=C(CC=N)C/C=N\N

Reactant (Å):
C -0.500 -1.355 0.357
C 0.275 -0.183 -0.189
C -0.342 0.468 -1.410
C -1.681 1.079 -1.102
N -2.793 0.828 -1.662
C 1.770 -0.193 -0.084
C 0.984 0.773 0.759
N 0.836 0.650 2.184
N 1.326 -0.387 2.672
H -0.008 -1.790 1.222
H -0.576 -2.125 -0.412
H -1.511 -1.062 0.640
H -0.450 -0.268 -2.210
H 0.327 1.253 -1.773
H -1.687 1.812 -0.294
H -2.668 0.126 -2.394
H 2.352 0.223 -0.893
H 2.215 -1.019 0.451
H 0.965 1.813 0.468
H 1.124 -0.348 3.677

Transition state (Å), 29.6 kcal/mol above it:
C -0.317 -1.415 0.257
C 0.321 -0.377 -0.464
C -0.445 0.517 -1.407
C -1.706 1.054 -0.783
N -2.899 0.844 -1.166
C 1.773 -0.172 -0.244
C 1.295 0.878 0.710
N 0.888 0.708 1.962
N 0.890 -0.543 2.379
H 0.068 -1.141 1.461
H 0.203 -2.369 0.250
H -1.395 -1.490 0.158
H -0.704 -0.054 -2.302
H 0.184 1.353 -1.718
H -1.560 1.666 0.106
H -2.906 0.251 -1.996
H 2.335 0.233 -1.079
H 2.263 -1.012 0.238
H 1.226 1.895 0.350
H 0.439 -0.533 3.293

Product (Å), at -9.3 kcal/mol:
C -0.100 -1.895 -0.613
C 0.277 -0.617 -0.706
C -0.618 0.410 -1.365
C -1.630 0.976 -0.399
N -2.895 0.925 -0.515
C 1.605 -0.139 -0.166
C 1.513 1.052 0.750
N 1.019 1.048 1.931
N 0.548 -0.156 2.410
H 0.102 -0.744 1.716
H 0.528 -2.631 -0.129
H -1.040 -2.234 -1.025
H -1.147 -0.039 -2.205
H -0.007 1.230 -1.753
H -1.227 1.465 0.486
H -3.153 0.445 -1.379
H 2.239 0.134 -1.013
H 2.093 -0.959 0.366
H 1.915 2.004 0.428
H -0.065 0.023 3.188

Changing bonds at start, saddle and product (Å; atoms numbered as listed): C1–H10 1.09, 1.29, 2.61; C2–C7 1.52, 1.98, 2.54; N9–H10 2.42, 1.37, 1.01